Calculated reactions (gas phase, no zero-point energy; relative to separate molecules; closed-shell steps only)

C[C@](O)(ON)[C@@]1(C)[O:1][C@H:2]1[SH:3] → C[C@](O)(ON)[C@@](C)([OH:1])[CH:2]=[S:3] (rearrangement): broken O1–C2, S3–H4; formed O1–H4; activation energy 1.98 ± 0.03 eV

CC(C)/C(C=[S:2])=C/[CH3:1] → CC(C)/C(C=[CH2:1])=C/[SH:2] ([1,5] hydrogen shift): broken C1–H3; formed S2–H3; activation energy 1.20 ± 0.02 eV

CC(C)/C(C=[S:2])=[CH:1]/C → CC(C)C1=C[S:2][CH:1]1C (ring closure (ring of 4)): formed C1–S2; activation energy 1.54 ± 0.02 eV

CC(C)/[C:2](=C/[CH3:1])[CH:3]=[S:4] → CC(C)[C:2]1(C=[CH2:1])[CH2:3][S:4]1 (rearrangement): broken C1–H5; formed C2–S4, C3–H5; activation energy 2.58 ± 0.09 eV

C/C=C(\[CH:1]=[S:2])[CH:3](C)[CH3:4] → C/C=C(\[CH2:1][SH:2])[C:3](C)=[CH2:4] (rearrangement): broken C3–H5, C4–H6; formed C1–H5, S2–H6; activation energy 2.63 ± 0.03 eV

C[C:1](C)(N=[C:3]=O)[SH:2] → C[C:1](C)=N[C:3](=O)[SH:2] ([1,3] shift of a group): broken C1–S2; formed S2–C3; activation energy 1.83 ± 0.02 eV

C[C:1](C)([SH:2])[N:3]=C=[O:4] → C(#[N:3])[OH:4].C[C:1](C)=[S:2] (fragmentation): broken C1–N3, S2–H5; formed O4–H5; activation energy 1.98 ± 0.02 eV

C[C:1](C)([SH:2])[N:3]=C=O → C[C:1](C)=[S:2].O=C=[NH:3] (loss of isocyanic acid): broken C1–N3, S2–H4; formed N3–H4; activation energy 2.20 ± 0.02 eV

C[C:1](S)([CH3:2])[N:3]=C=O → C[C:1](S)=[CH2:2].O=C=[NH:3] (loss of isocyanic acid): broken C1–N3, C2–H4; formed N3–H4; activation energy 2.43 ± 0.02 eV

C[C:2](S)(N=[C:3]=O)[CH3:1] → C/[C:2](S)=N\[C:3](=O)[CH3:1] ([1,3] shift of a group): broken C1–C2; formed C1–C3; activation energy 3.50 ± 0.02 eV

C/C(=[CH:3]/Br)[NH:4]O.C=[C:1]=[N:2]C(N)S → C=[CH:1][N:2]([C@H](N)S)[C@@H:3](Br)/C(C)=[N:4]\O (addition): broken N4–H5; formed C1–H5, N2–C3; activation energy 2.20 ± 0.04 eV

Cc1cc[n:2][nH:1]1 → Cc1cc[nH:2][n:1]1 ([1,5] hydrogen shift): broken N1–H3; formed N2–H3; activation energy 2.16 ± 0.02 eV

C[c:1]1ccn[nH:2]1 → C[CH:1]1C=CN=[N:2]1 ([1,5] hydrogen shift): broken N2–H3; formed C1–H3; activation energy 2.35 ± 0.02 eV

Cc1[cH:1]c[n:3][nH:2]1 → CC([CH:1]1C=[N:3]1)=[NH:2] ([1,3] shift of a group): broken N2–N3; formed C1–N3; activation energy 3.44 ± 0.09 eV

Cc1c[cH:3][n:2][nH:1]1 → CC(C=[C:3]=[NH:2])=[NH:1] (rearrangement): broken N1–N2, C3–H4; formed N2–H4; activation energy 3.92 ± 0.02 eV

C(#C[CH3:2])c1cc(C2CC2)[nH][n:1]1 → C(=C=[CH2:2])=C1C=C(C2CC2)N[NH:1]1 ([1,5] hydrogen shift): broken C2–H3; formed N1–H3; activation energy 3.05 ± 0.03 eV

CC#Cc1n[nH][c:2](C2C[CH2:3]2)[cH:1]1 → CC#CC1=NN[C@@:2]2([C@@H]3C[C@@H:3]32)[CH2:1]1 (rearrangement): broken C3–H4; formed C1–H4, C2–C3; activation energy 3.68 ± 0.03 eV

CC#Cc1c[c:1]([CH:2]2C[CH2:3]2)[nH]n1 → C1[CH:2]=[CH:3]1.CC#Cc1c[cH:1][nH]n1 (fragmentation): broken C1–C2, C3–H4; formed C1–H4; activation energy 5.75 ± 0.03 eV